Loss of carbon dioxide: 5 computed examples (electronic energies, gas phase; closed-shell steps only; ±0.02 eV)

(barrier; eV)
O=C(O)CC(C(=O)O)C(=O)O>>CC(C(=O)O)C(=O)O.O=C=O  3.36
NC(=O)C(C(=O)O)C(=O)O>>N/C(O)=C\C(=O)O.O=C=O  0.78
O=C(O)C(C(=O)O)C(F)F>>O=C=O.OC(O)=CC(F)F  1.45
O=C(O)C(Cl)C(=O)O>>O=C=O.OC(O)=CCl  1.29
O=C(O)C(C(=O)O)C1CC1>>O=C=O.OC(O)=CC1CC1  1.36